Calculated start, saddle point and product (gas phase, no zero-point energy; ±3 kJ/mol)

O=C=C1OCCNC1F → F.O=C=C1C=NCCO1 (loss of hydrogen fluoride)

15
reactant, positions in Å
O 1.093 2.369 -2.684
C 0.778 1.577 -1.889
C 0.348 0.676 -1.025
O 0.916 -0.586 -1.009
C 0.994 -1.035 0.343
C -0.410 -1.253 0.890
N -1.309 -0.206 0.392
C -0.706 0.992 -0.020
F -0.111 1.689 1.083
H 1.550 -1.968 0.327
H 1.537 -0.299 0.938
H -0.358 -1.260 1.981
H -0.792 -2.217 0.556
H -2.093 -0.043 1.001
H -1.452 1.685 -0.401

15
transition state, 116 kJ/mol above the reactant
O 1.035 2.219 -2.803
C 0.713 1.441 -2.024
C 0.291 0.505 -1.155
O 1.024 -0.650 -1.018
C 1.008 -1.055 0.362
C -0.425 -1.301 0.786
N -1.218 -0.095 0.551
C -0.784 0.811 -0.296
F -0.550 1.963 1.590
H 1.601 -1.962 0.408
H 1.451 -0.269 0.976
H -0.470 -1.533 1.847
H -0.846 -2.134 0.226
H -1.556 0.423 1.371
H -1.290 1.759 -0.335

15
product, -41 kJ/mol relative to the reactant
O 1.089 2.132 -3.091
C 0.843 1.404 -2.227
C 0.484 0.552 -1.263
O 1.128 -0.660 -1.168
C 1.215 -1.051 0.209
C -0.170 -1.105 0.814
N -0.887 0.161 0.664
C -0.542 0.911 -0.315
F -2.735 0.885 2.371
H 1.690 -2.027 0.208
H 1.844 -0.338 0.747
H -0.106 -1.330 1.878
H -0.758 -1.893 0.344
H -2.071 0.616 1.746
H -1.039 1.867 -0.433

Changing bonds at start, saddle and product (Å; atoms numbered as listed): N7-H14 1.01, 1.03, 1.67; C8-F9 1.43, 2.22, 3.47; F9-H14 2.63, 1.85, 0.95